[1,2] hydrogen shift, calculated barrier and reaction energy (gas phase, electronic energies; closed-shell steps only)

(barrier, reaction energy; kcal/mol)
C=C(C)/C(=C/S)NC | C=C(C)/C(C[S-])=[NH+]\C | 38 ± 1 | +12 ± 1
CN(N)C/C(O)=N/S | CN(N)C/C(O)=[NH+]/[S-] | 43 ± 1 | -5 ± 1
CSc1n[nH]n(C)c1=S | CSc1[nH]n[n+](C)c1[S-] | 46 ± 1 | -4 ± 1
N#CC1=NCOC1=S | N#Cc1[nH+]coc1[S-] | 54 ± 1 | +8 ± 1
C=C1OC=NC1N=O | C=C1OC=[NH+]/C1=N/[O-] | 61 ± 1 | +12 ± 1
FC1=C(Cl)NC1 | FC1[CH-][NH+]=C1Cl | 61 ± 1 | +31 ± 1
C#CC(=O)C(=C)OC1CN1C | C#CC(=O)C(=C)OC1[CH-][NH+]1C | 65 ± 1 | +47 ± 1
BCC1(CC)SC=C(SN)S1 | BC[C@]1(CC)S[C][C@H](SN)S1 | 65 ± 1 | +42 ± 1
N[C@]12CC=C[C@H]1N=NS2 | NC12CC=C[C-]1[NH+]=NS2 | 65 ± 1 | +24 ± 1
CC1=NCC(Cl)=NC1C | CC1=NCC(Cl)=[NH+][C-]1C | 69 ± 1 | +27 ± 1
CCC1=CCC=NS1 | CC[C-]1C=CCN=[S+]1 | 71 ± 2 | +22 ± 1
CN[C@H](F)C1=C[C@@H](N)O[C@@H]1C | CN[C@H](F)C1=C[C@@H](N)[OH+][C-]1C | 84 ± 1 | +72 ± 1